Calculated reactions, lowest barriers found (gas phase, electronic energies; products apart; closed-shell steps only; ±0.5 kcal/mol)

reaction, barrier, reaction energy (kcal/mol)
C=C(C)C(C#CC)CCN>>C=C=C1C(CCN)C1(C)C,59,16
C=C(C)C(C#CC)CCN>>CC#C[C@@H]1CCNC[C@@H]1C,65,-15
C=C(C)C(C#CC)CCN>>C=CC(C#CC)C(=C)C.N,73,16
C=C=C=C(C)NS>>C=C=C/C(C)=[NH+]\[S-],17,-13
C=C=C=C(C)NS>>C=C=C/C(C)=N/S,46,-17
C=C=C=C(C)NS>>CC#C/C(C)=N/S,48,-16
C=C=C=C(C)NS>>C=C(C#CC)NS,57,-9
ClC1=C2CCC2O1>>O=C(Cl)C1=CCC1,15,-55